Easiest reactions found, calculated (gas phase, no zero-point energy; products apart, ions in contact; closed-shell steps only; from a machine-learned potential)

**CC(C)CSC(=O)CCF**
→ C=C(C)C.OC(=S)CCF: Ea = 58 ± 1 kcal/mol, energy change 27 ± 1 kcal/mol
→ CC(C)CS.O=C=CCF: Ea = 67 ± 1 kcal/mol, energy change 36 ± 1 kcal/mol
→ CC(C)CS/C(O)=C/CF: Ea = 68 ± 1 kcal/mol, energy change 20 ± 1 kcal/mol  ([1,3] hydrogen shift)
→ CC(CS)CC(=O)CCF: Ea = 83 ± 1 kcal/mol, energy change 7 ± 1 kcal/mol
→ CC1CSC(=O)C1.CCF: Ea = 102 ± 1 kcal/mol, energy change 4 ± 1 kcal/mol


**COCCSC(C)=O**
→ C=COC.CC(O)=S: Ea = 58 ± 1 kcal/mol, energy change 23 ± 1 kcal/mol
→ COCCOC(C)=S: Ea = 63 ± 1 kcal/mol, energy change 13 ± 1 kcal/mol  ([1,3] shift of a group)
→ C=C(O)SCCOC: Ea = 71 ± 1 kcal/mol, energy change 22 ± 1 kcal/mol  ([1,3] hydrogen shift)
→ COC(C)SC(C)=O: Ea = 75 ± 1 kcal/mol, energy change -3 ± 1 kcal/mol
→ C=COC.CC(=O)S: Ea = 76 ± 1 kcal/mol, energy change 21 ± 1 kcal/mol
→ C=O.CCSC(C)=O: Ea = 89 ± 2 kcal/mol, energy change 8 ± 1 kcal/mol  (loss of formaldehyde)


**O=C(CF)SCC1CO1**
→ O=C(CF)S/C=C\CO: Ea = 60 ± 1 kcal/mol, energy change -10 ± 1 kcal/mol
→ O=C(CF)S/C=C/CO: Ea = 62 ± 1 kcal/mol, energy change -10 ± 1 kcal/mol
→ O=CCCSC(=O)CF: Ea = 63 ± 2 kcal/mol, energy change -23 ± 1 kcal/mol
→ CC(=O)CSC(=O)CF: Ea = 64 ± 2 kcal/mol, energy change -28 ± 1 kcal/mol
→ O=C=CF.SCC1CO1: Ea = 70 ± 1 kcal/mol, energy change 48 ± 1 kcal/mol
→ O/C(=C/F)SCC1CO1: Ea = 71 ± 1 kcal/mol, energy change 22 ± 1 kcal/mol  ([1,3] hydrogen shift)
→ C=C1CO1.OC(=S)CF: Ea = 85 ± 1 kcal/mol, energy change 35 ± 1 kcal/mol


**O=C(C[N+](=O)[O-])SCCO**
→ C=[N+]([O-])OC(=O)SCCO: Ea = 57 ± 1 kcal/mol, energy change 13 ± 1 kcal/mol  ([1,3] shift of a group)
→ O=C(/C=[N+](/[O-])O)SCCO: Ea = 59 ± 1 kcal/mol, energy change 5 ± 1 kcal/mol  ([1,3] hydrogen shift)
→ O=NCC(=O)S(=O)CCO: Ea = 64 ± 1 kcal/mol, energy change 20 ± 1 kcal/mol  ([1,4] shift of a group)
→ CC(O)OC(=S)C[N+](=O)[O-]: Ea = 65 ± 1 kcal/mol, energy change 3 ± 1 kcal/mol
→ O=NOCC(=O)SCCO: Ea = 66 ± 1 kcal/mol, energy change -1 ± 1 kcal/mol  ([1,2] shift of a group)
→ C=C=O.O=[N+]=O.OCC[S-]: Ea = 79 ± 2 kcal/mol, energy change 75 ± 2 kcal/mol


**O=C(CC1CCC1)SCC(F)F**
→ C=C(F)F.OC(=S)CC1CCC1: Ea = 73 ± 1 kcal/mol, energy change 31 ± 1 kcal/mol
→ FC(F)CS[C@@H]1C[C@H]2CC[C@H]2O1: Ea = 103 ± 2 kcal/mol, energy change 12 ± 1 kcal/mol
→ FC(F)C=S.O=CCC1CCC1: Ea = 123 ± 1 kcal/mol, energy change 41 ± 1 kcal/mol


**C=CCCC(=O)SC**
→ CSC1(O)CC=CC1: Ea = 68 ± 1 kcal/mol, energy change 3 ± 1 kcal/mol
→ C=CCC=C=O.CS: Ea = 68 ± 1 kcal/mol, energy change 37 ± 1 kcal/mol  (loss of methanethiol)
→ C/C=C\CC(=O)SC: Ea = 71 ± 2 kcal/mol, energy change -1 ± 1 kcal/mol
→ CSC1=CCC(C)O1: Ea = 73 ± 1 kcal/mol, energy change 7 ± 1 kcal/mol
→ C=CC/C=C(\O)SC: Ea = 74 ± 1 kcal/mol, energy change 20 ± 1 kcal/mol  ([1,3] hydrogen shift)
→ CSC1(O)C=CCC1: Ea = 81 ± 1 kcal/mol, energy change 2 ± 1 kcal/mol